Calculated reaction energies (gas phase, no zero-point energy; relative to separate molecules; closed-shell steps only; ±4 kJ/mol)

N[C@]12C[C@H](CCN1)C2
  N=C1CC(CCN)C1   energy change +36 kJ/mol
  C=CCCNC(=C)N   energy change +28 kJ/mol

BC1N/C1=N/O.O=C=CC(F)=S
  BC1N=C1N(O)/C(O)=C/C(F)=S   energy change -83 kJ/mol  (addition)
  B[C@@H]1/C(=N\O)N1[C@](F)(S)C=C=O   energy change -11 kJ/mol  (addition)
  BC1N/C1=N/O/C(O)=C/C(F)=S   energy change -71 kJ/mol  (addition)
  BC1N/C1=N/OC(=O)CC(F)=S   energy change -109 kJ/mol  (addition)